Isomers, calculated energies in kcal/mol (gas phase, no zero-point energy; best shapes found; ±0.6 kcal/mol)

CC(C)N(C)COC=O < CC(C)N(CO)CC=O < CC(CC=O)N(C)CO < CC(/C=C\O)N(C)CO < CC(/C=C/O)N(C)CO
0.0, 13.4, 14.2, 15.3, 20.2

CC(=O)N(N)CCN < CC1(ON)NCCN1 < C/C(=N\CCN)ON
0.0, 26.9, 30.1